Isomers by computed energy, kJ/mol (gas phase, no zero-point energy; best shapes found; machine-learned potential, ±2 kJ/mol)

C/C(=C/C=N)C(C)CO  0
C=C(/C=C\N)C(C)CO  22
C[C@H]1CO[C@]1(C)/C=C\N  40

---

S=CC1=CCC1=S  0
S=C1CC=C=CS1  38
SC1=CC=C=CS1  39
[S-]C1=CC=C=C[SH+]1  192
C1=C2[C@H]3C[C@]2(S1)S3  256

---

CN1C(=S)CCC1Cl  0
CN1CC(Cl)CC1=S  15
CN1C(S)=CCC1Cl  89
C/N=C(\Cl)CCC=S  122
C[NH+]1C([S-])=CCC1Cl  160

---

CCC1(/C(O)=C/C#N)CO1  0
CCC1(C(=O)C=C=N)CO1  66
CCC(=O)CC(=N)C#CO  87
C/C=C(/CO)C(O)=C=C=N  116
CCC1(C(O)=C=C=N)CO1  160